Loss of chloride: 4 computed examples (electronic energies, gas phase; products in contact; closed-shell steps only; from a machine-learned potential, ±3 kJ/mol)

(reaction energy; kJ/mol)
CCC(P)(Cl)CN → CCC1(P)C[NH2+]1.[Cl-]: 175
C[C@@H]1[C@H](Cl)C(C)(C)[C@]1(N)O → CC(C)=CC(C)C(=[NH2+])O.[Cl-]: 6
CC[C@@](N)(N[C@H](C)Cl)OOC → C/C=N/C([NH3+])(CC)OOC.[Cl-]: 155
CN(O)C(C)(Cl)CN → C=C(CN)[NH+](C)O.[Cl-]: 99